Isomers, calculated energies in kJ/mol (gas phase, no zero-point energy; best shapes found; ±1.3 kJ/mol)

CC1=CCOC(=O)C1 < C=CC(=C)CC(=O)O < CC1=CCOC(O)=C1 < C/C(=C/C=O)CC=O < C/C(C=C=O)=C/CO
0, 21, 71, 78, 120